Calculated start, saddle point and product (gas phase, electronic energies; ±3 kJ/mol)

CC1(S)CC1=C=O → CC(=S)CC=C=O

Reactant (Å):
C 1.37 -0.48 0.60
C -0.07 -0.06 0.46
S -0.73 0.54 2.02
C -0.97 -0.81 -0.49
C -0.54 0.58 -0.80
C -0.15 1.40 -1.72
O 0.14 2.21 -2.51
H 1.47 -1.23 1.38
H 1.99 0.38 0.86
H 1.72 -0.89 -0.34
H -1.84 1.08 1.51
H -0.53 -1.61 -1.07
H -2.00 -0.94 -0.20

Transition state (Å), 132 kJ/mol above it:
C 1.38 -0.46 0.50
C -0.09 -0.20 0.58
S -0.83 0.55 2.02
C -1.04 -0.84 -0.34
C -0.90 0.65 -0.55
C -0.20 1.36 -1.43
O 0.37 2.14 -2.05
H 1.64 -1.24 1.22
H 1.95 0.43 0.75
H 1.67 -0.81 -0.49
H -1.45 1.16 0.57
H -0.63 -1.46 -1.13
H -2.00 -1.14 0.05

Product (Å), at -79 kJ/mol:
C 1.42 -0.15 0.85
C -0.05 -0.37 1.11
S -0.67 -0.40 2.61
C -0.92 -0.56 -0.11
C -1.00 0.73 -0.90
C -0.44 0.86 -2.09
O 0.05 0.95 -3.13
H 1.99 -0.94 1.32
H 1.74 0.79 1.29
H 1.64 -0.13 -0.22
H -1.49 1.60 -0.49
H -0.49 -1.34 -0.73
H -1.91 -0.87 0.20

Bond lengths, start to saddle to product (Å; atoms in order): C2-C5 1.48, 1.63, 2.48; S3-H11 1.34, 1.69, 3.78; C5-H11 2.70, 1.35, 1.08


NC/C(CC(F)=S)=N\N → N/C=C(\CC(F)[S-])N=[NH2+] ([1,4] hydrogen shift)

Reactant (Å):
N -0.40 -1.72 -1.11
C -0.58 -1.07 0.18
C 0.35 0.10 0.38
C 1.17 0.65 -0.76
C 0.38 1.66 -1.54
F -0.77 1.11 -1.99
S 0.72 3.19 -1.86
N 0.52 0.67 1.52
N -0.20 0.14 2.59
H -0.82 -2.64 -1.10
H -0.85 -1.19 -1.85
H -0.36 -1.79 0.97
H -1.61 -0.73 0.35
H 2.06 1.13 -0.37
H 1.44 -0.16 -1.44
H -0.19 0.82 3.33
H -1.15 -0.11 2.36

Transition state (Å), 215 kJ/mol above it:
N -0.38 -0.61 1.82
C 0.28 -0.65 0.64
C -0.37 -0.21 -0.61
C -0.70 1.26 -0.60
C 0.43 1.90 0.21
F -0.09 2.24 1.48
S 1.47 3.04 -0.49
N -0.44 -0.88 -1.70
N -0.13 -2.21 -1.69
H -1.08 0.12 1.93
H 0.15 -0.79 2.65
H 1.12 -1.34 0.60
H 1.08 0.95 0.48
H -0.76 1.64 -1.61
H -1.65 1.46 -0.10
H 0.49 -2.53 -0.95
H 0.18 -2.49 -2.60

Product (Å), at 154 kJ/mol:
N -1.14 -0.31 1.82
C -0.61 -0.98 0.74
C -0.25 -0.35 -0.45
C -0.55 1.11 -0.67
C 0.62 2.00 -0.24
F 0.86 1.79 1.12
S 0.30 3.71 -0.58
N 0.35 -0.94 -1.48
N 0.73 -2.24 -1.26
H -0.75 0.60 2.00
H -1.27 -0.86 2.65
H -0.61 -2.06 0.79
H 1.53 1.71 -0.77
H -0.71 1.26 -1.73
H -1.44 1.41 -0.13
H 1.15 -2.40 -0.35
H 1.36 -2.53 -1.99

Bond lengths, start to saddle to product (Å; atoms in order): C2-H13 1.10, 1.80, 3.75; C5-H13 3.64, 1.18, 1.09


CCCC(/C=C/N)NC → CCCC(/[C-]=C/N)[NH2+]C ([1,3] hydrogen shift)

Reactant (Å):
C -0.23 -3.06 -1.61
C -0.23 -1.95 -0.57
C -0.30 -0.58 -1.22
C -0.35 0.60 -0.24
C 0.83 0.64 0.67
C 1.74 1.63 0.65
N 2.81 1.77 1.53
N -1.59 0.53 0.54
C -1.85 1.74 1.30
H -0.18 -4.05 -1.15
H 0.63 -2.97 -2.28
H -1.13 -3.02 -2.22
H -1.06 -2.08 0.12
H 0.68 -2.02 0.03
H 0.56 -0.44 -1.88
H -1.19 -0.53 -1.85
H -0.33 1.53 -0.84
H 0.93 -0.16 1.40
H 1.63 2.44 -0.05
H 3.05 0.93 2.02
H 3.63 2.19 1.12
H -2.36 0.36 -0.10
H -1.11 1.85 2.08
H -2.83 1.67 1.76
H -1.82 2.65 0.68

Transition state (Å), 280 kJ/mol above it:
C -0.16 -2.76 -1.94
C -0.18 -1.78 -0.78
C -0.30 -0.34 -1.27
C -0.27 0.73 -0.18
C 0.85 0.60 0.84
C 1.98 1.29 0.70
N 3.00 1.34 1.67
N -1.40 0.49 0.81
C -1.93 1.73 1.40
H -0.07 -3.79 -1.59
H 0.69 -2.56 -2.60
H -1.06 -2.68 -2.55
H -1.02 -2.03 -0.12
H 0.72 -1.87 -0.18
H 0.54 -0.12 -1.93
H -1.21 -0.23 -1.87
H -0.41 1.72 -0.63
H -0.55 0.08 1.50
H 2.19 1.93 -0.16
H 2.89 0.60 2.34
H 3.93 1.32 1.28
H -2.14 -0.12 0.47
H -1.08 2.26 1.82
H -2.63 1.49 2.19
H -2.42 2.34 0.65

Product (Å), at 265 kJ/mol:
C -0.11 -2.97 -1.75
C -0.17 -1.91 -0.65
C -0.27 -0.51 -1.23
C -0.22 0.63 -0.21
C 0.91 0.59 0.75
C 1.81 1.56 0.61
N 2.91 1.76 1.48
N -1.46 0.49 0.70
C -1.73 1.73 1.46
H -0.05 -3.97 -1.33
H 0.76 -2.81 -2.38
H -0.99 -2.93 -2.38
H -1.03 -2.13 -0.00
H 0.71 -1.96 -0.01
H 0.57 -0.34 -1.90
H -1.18 -0.43 -1.84
H -0.39 1.59 -0.74
H -1.13 -0.23 1.35
H 1.77 2.33 -0.17
H 3.06 0.93 2.04
H 3.76 2.01 1.00
H -2.28 0.17 0.19
H -0.80 1.97 1.97
H -2.53 1.56 2.17
H -1.99 2.51 0.76

Bond lengths, start to saddle to product (Å; atoms in order): C5-H18 1.09, 1.64, 2.27; N8-H18 2.74, 1.17, 1.03